[1,3] shift of a group: 25 computed examples (gas phase, electronic energies; closed-shell steps only)

barrier, reaction energy in kJ/mol
C=C(C)COC(=S)CC#N>>C=C(C)CSC(=O)CC#N  182 ± 3  -49 ± 3
CC(=S)OC[SiH3]>>CC(=O)SC[SiH3]  183 ± 2  -71 ± 2
O=CCOC(=S)CCl>>O=CCSC(=O)CCl  202 ± 2  -54 ± 2
CN1C(=O)C(C)(O)C1=O>>C/N=C1\OC(=O)C1(C)O  225 ± 3  77 ± 3
C/C([SiH3])=[O+]/[B-](F)(F)F>>CC(F)([SiH3])OB(F)F  119 ± 2  43 ± 2
ON/C=C/OC(=S)Cl>>O=CC(NO)C(=S)Cl  234 ± 2  -37 ± 2
C[C@H]1C=C2N[C@]1(C)CO2>>C[C@H]1[C@@H]2C[C@@]1(C)NC2=O  103 ± 9  -315 ± 3
COC(=S)CP(C)C>>CSC(=O)CP(C)C  212 ± 2  -60 ± 2
COC(=S)C[SiH3]>>CSC(=O)C[SiH3]  210 ± 2  -57 ± 2
COC(=S)CS(C)=O>>CSC(=O)CS(C)=O  212 ± 2  -57 ± 2
OC1=CCP1[SiH3]>>OC1=PCC1[SiH3]  163 ± 2  -5 ± 2
C=C(C)C1(C)CNC1>>CC1=C(C)CNCC1  239 ± 9  -102 ± 2
CNC(=C=O)C(C)F>>CN/C(=C/F)C(C)=O  317 ± 2  -45 ± 2
CP(C)COC(=S)CCl>>CP(C)CSC(=O)CCl  194 ± 3  -59 ± 3
C#COP(C)C(C)C>>CC(C)P(C)C=C=O  197 ± 2  -117 ± 2
COC(=S)CBr>>C=C(OC)SBr  223 ± 9  57 ± 2
CC([SiH3])=C=C=CF>>CC#C/C([SiH3])=C/F  219 ± 2  -53 ± 2
C/N=N/C(N)(S)C(C)C>>CC(C)/C(N)=N\N(C)S  217 ± 3  14 ± 3
C=NC1(CC)C(=S)N1CNC>>C=NC1(CC)S/C1=N/CNC  125 ± 3  -32 ± 3
CCOC(=S)C[N+](=O)[O-]>>C=[N+]([O-])OC(=S)OCC  284 ± 3  77 ± 3
COC(=S)CC(C)C>>CSC(=O)CC(C)C  211 ± 2  -58 ± 2
CCC1=C[C@H]2C[C@]1(C)O2>>CCC1=C(C)C[C@H]2O[C@@H]12  135 ± 9  -80 ± 2
CC(=S)OCC(F)(F)F>>CC(=O)SCC(F)(F)F  217 ± 3  -59 ± 3
CCOC(=S)CBr>>CCSC(=O)CBr  208 ± 2  -45 ± 2
COC(=S)CC#N>>CSC(=O)CC#N  211 ± 2  -57 ± 2